Lowest calculated barriers found (gas phase, electronic energies; products apart; closed-shell steps only)

Start: COS(=O)(=O)OCC(C)C

| product | barrier (kJ/mol) | reaction energy (kJ/mol) | kind |
|---|---|---|---|
| C=C(C)C.COS(=O)(=O)O | 191 ± 3 | 64 ± 3 |  |
| CC(C)COS1(=O)(O)CO1 | 348 ± 3 | 263 ± 3 |  |
| C=CC.C=O.CO[SH](=O)=O | 429 ± 9 | 240 ± 3 |  |

---

Start: COS(=O)(=O)OCC(=O)O

| product | barrier (kJ/mol) | reaction energy (kJ/mol) | kind |
|---|---|---|---|
| COS1(=O)(O)OCC(=O)O1 | 176 ± 3 | 173 ± 3 |  |
| COS(=O)(=O)OC=C(O)O | 265 ± 3 | 90 ± 3 |  |
| COS(=O)(=O)OC.O=C=O | 331 ± 3 | -40 ± 3 | loss of carbon dioxide |

---

Start: COS(=O)(=O)OCC(C)=O

| product | barrier (kJ/mol) | reaction energy (kJ/mol) | kind |
|---|---|---|---|
| COS(=O)(=O)O/C=C(/C)O | 251 ± 3 | 33 ± 3 |  |
| C=C1COS(=O)(O)(OC)O1 | 295 ± 3 | 219 ± 3 |  |
| COS(=O)(=O)O/C=C(\C)O | 299 ± 3 | 52 ± 3 | [1,3] hydrogen shift |
| CC(=O)COS1(=O)(O)CO1 | 355 ± 3 | 259 ± 3 |  |